Calculated reaction path (electronic energies, gas phase; ±0.6 kcal/mol)

CC1=CCNC(C)O1 → C=CC(C)=O.CC=N (retro-[4+2] cycloaddition)

19
reactant, positions in Å
C 1.1 2.2 1.0
C 0.8 0.9 0.4
C 1.6 -0.1 0.2
C 1.2 -1.5 -0.3
N -0.3 -1.6 -0.3
C -0.9 -0.4 -0.7
C -2.4 -0.5 -0.7
O -0.6 0.8 0.1
H 2.1 2.2 1.3
H 0.9 3.0 0.3
H 0.4 2.4 1.9
H 2.7 0.0 0.4
H 1.5 -1.6 -1.3
H 1.6 -2.3 0.3
H -0.6 -1.8 0.7
H -0.5 -0.2 -1.7
H -2.8 0.4 -1.0
H -2.7 -0.7 0.4
H -2.7 -1.3 -1.3

19
transition state, 36.4 kcal/mol above the reactant
C 1.1 2.4 0.8
C 0.9 1.1 -0.0
C 1.7 -0.1 0.3
C 1.5 -1.2 -0.5
N -0.2 -1.7 -0.1
C -1.2 -1.1 -0.8
C -2.5 -0.7 -0.2
O 0.1 1.1 -0.9
H 2.1 2.4 1.2
H 1.0 3.2 0.2
H 0.4 2.4 1.6
H 2.3 -0.1 1.2
H 1.2 -1.0 -1.6
H 2.0 -2.1 -0.3
H -0.4 -1.8 0.9
H -1.0 -1.0 -1.8
H -2.6 0.3 -0.3
H -2.5 -0.9 0.9
H -3.3 -1.3 -0.7

19
product, 19.1 kcal/mol relative to the reactant
C 1.3 2.6 1.0
C 1.1 1.2 0.5
C 2.1 0.2 0.8
C 2.0 -1.1 0.3
N -1.1 -2.6 -0.9
C -1.5 -1.4 -1.3
C -2.7 -0.7 -0.9
O 0.0 0.9 -0.2
H 2.3 2.9 0.7
H 0.5 3.3 0.6
H 1.3 2.6 2.1
H 3.0 0.5 1.3
H 1.1 -1.4 -0.2
H 2.7 -1.8 0.6
H -1.7 -2.9 -0.2
H -0.9 -0.9 -2.1
H -2.4 0.3 -0.5
H -3.2 -1.2 -0.0
H -3.4 -0.6 -1.7

Changing bonds at start, saddle and product (Å; atoms numbered as listed): C4–N5 1.46, 1.86, 3.62; C6–O8 1.44, 2.58, 3.06